Easiest reactions found, calculated (electronic energies, gas phase; products in contact; from a machine-learned potential, ±0.5 kcal/mol)

reaction, reaction energy, barrier (kcal/mol)
CSC(Br)C[O-]>>CSC1CO1.[Br-]  -22  4
CSC(Br)C[O-]>>[CH2-]SC(Br)CO  11  12
CSC(Br)C[O-]>>CS[C-](Br)CO  7  30
CSC(Br)C[O-]>>BrC1CO1.C[S-]  16  36
CSC(Br)C[O-]>>CSOC[CH-]Br  38  42
CSC(Br)C[O-]>>COCC=S.[Br-]  -22  45
C=C(C)C(Br)C[O-]>>C=C(C)C1CO1.[Br-]  -23  0
C=C(C)C(Br)C[O-]>>C=C([CH2-])C(Br)CO  11  15
C=C(C)C(Br)C[O-]>>[CH-]=C(C)C(Br)CO  18  20
C=C(C)C(Br)C[O-]>>[CH2-]/C(C)=C(/Br)CO  9  34
NCC(Br)C[O-]>>NCC1CO1.[Br-]  -22  4
NCC(Br)C[O-]>>N/C=C/CO.[Br-]  -36  33
NCC(Br)C[O-]>>NC[C-](Br)CO  18  36
[O-]CC(Br)CF>>FCC1CO1.[Br-]  -21  5
[O-]CC(Br)CF>>OC/C=C\F.[Br-]  -29  21
[O-]CC(Br)CF>>OCC(Br)[CH-]F  25  26
[O-]CC(Br)CF>>OC/C=C/F.[Br-]  -37  29
[O-]CC(Br)CF>>C=CBr.C=O.[F-]  9  32
[O-]CC(Br)CF>>OC[C-](Br)CF  13  33